Computed activation energies (gas phase, no zero-point energy; relative to separate molecules; machine-learned potential)

reaction, barrier (eV)
C=C1C=NC1C.C[C@H]1[C@H]2C[C@@]12O >> C=C1C=[NH+]C1C.C[C@H]1[C@H]2C[C@@]12[O-]  0.96 ± 0.09
C=C1C=NC1C.C[C@H]1[C@H]2C[C@@]12O >> C=C1C=NC1C.C[C@H]1C(=O)[C@H]1C  1.84 ± 0.04
C=C1C=NC1C.C[C@H]1[C@H]2C[C@@]12O >> C=C1C=NC1C.CCC1CC1=O  1.87 ± 0.04
C=NCONC.O=C1C/C1=C\Cl >> CNOCN1COC2=C(C2)C1Cl  0.90 ± 0.04
C=NCONC.O=C1C/C1=C\Cl >> CNO/C=N\COC1C/C1=C\Cl  1.70 ± 0.04
CNC1(C)C(N)=C1[C]S >> CN/C(C)=C(/N)C#CS  0.21 ± 0.03
CNC1(C)C(N)=C1[C]S >> CN/C(C)=C(/[C]N)[C]S  0.38 ± 0.03
CNC1(C)C(N)=C1[C]S >> CN/C(C)=C(\[C]N)[C]S  0.60 ± 0.03